Lowest calculated barriers found (gas phase, no zero-point energy; reactants and products apart; closed-shell steps only; from a machine-learned potential)

**O=C=C1C[C@@H]1[BH2-][O+](F)[C@H]1CNO1**
- O=C(F)C1(BOC2CNO2)CC1: barrier 0.23 ± 0.04 eV; ΔE = -7.10 ± 0.04 eV
- O=C=C1CC1[BH-](F)[OH+]C1CNO1: barrier 0.32 ± 0.04 eV; ΔE = -5.68 ± 0.04 eV

* * *

**COCC(C)(N)PC**
- COCC(C)=N.CP: barrier 2.49 ± 0.02 eV; ΔE = 0.77 ± 0.02 eV
- COCC(C)=[PH](C)N: barrier 3.42 ± 0.03 eV; ΔE = 0.74 ± 0.02 eV
- COC.CPC(C)=N: barrier 4.51 ± 0.02 eV; ΔE = 0.81 ± 0.02 eV

* * *

**CN(N)CC[SiH2]NO**
- CN(N)CC[SiH](N)O: barrier 1.84 ± 0.02 eV; ΔE = -3.82 ± 0.02 eV
- C=NCC[SiH2]NO.N: barrier 3.01 ± 0.09 eV; ΔE = -0.39 ± 0.02 eV
- CN(N)CC[SiH]=N.O: barrier 3.05 ± 0.03 eV; ΔE = -0.41 ± 0.02 eV
- C/N=C/C[SiH2]NO.N: barrier 3.18 ± 0.02 eV; ΔE = -0.61 ± 0.02 eV
- CC([SiH2]NO)N(C)N: barrier 4.71 ± 0.03 eV; ΔE = 0.01 ± 0.02 eV

* * *

**C=[N+]=[N-].COP(=O)(OC)OCC(F)(F)F**
- COP1(OC)(OCC(F)(F)F)N=NCO1: barrier 2.04 ± 0.05 eV; ΔE = 0.44 ± 0.05 eV

* * *

**C1=NC2C[BH-]3C(O1)[S+]32**
- C1=NC2C[BH-](C=[S+]2)O1: barrier 0.21 ± 0.03 eV; ΔE = -0.29 ± 0.03 eV
- O=C/N=C\C[BH-]1C=[S+]1: barrier 1.02 ± 0.02 eV; ΔE = 0.73 ± 0.02 eV
- B1C[C@@H]2N=CO[C@H]2S1: barrier 1.68 ± 0.03 eV; ΔE = -0.50 ± 0.02 eV

* * *

**O=C=C1[C@@H]2OC[C@H]1O2**
- O=C=C=COCC=O: barrier 0.97 ± 0.01 eV; ΔE = -0.72 ± 0.02 eV
- O=C=C=CCOC=O: barrier 1.05 ± 0.01 eV; ΔE = -1.13 ± 0.02 eV
- O=C1OCC2OC=C12: barrier 1.68 ± 0.01 eV; ΔE = -0.83 ± 0.01 eV
- O=CC1=COC1C=O: barrier 2.42 ± 0.01 eV; ΔE = -0.73 ± 0.01 eV

* * *

**C[C@@H]1PCC[C@H]1F**
- CC1=CCCP1.F: barrier 2.46 ± 0.02 eV; ΔE = 0.51 ± 0.02 eV
- CC1C=CCP1.F: barrier 2.69 ± 0.02 eV; ΔE = 0.57 ± 0.02 eV
- C[C@H]1[C@H]2CCP21.F: barrier 2.99 ± 0.02 eV; ΔE = 1.13 ± 0.02 eV
- C=CC(F)CCP: barrier 3.18 ± 0.02 eV; ΔE = 1.03 ± 0.02 eV
- CC1C(F)C2C[PH2]12: barrier 3.25 ± 0.02 eV; ΔE = 2.82 ± 0.02 eV
- C[C@H]1C[C@H](F)CP1: barrier 3.57 ± 0.02 eV; ΔE = -0.01 ± 0.02 eV
- C/C=P/CCCF: barrier 3.84 ± 0.09 eV; ΔE = 0.89 ± 0.02 eV
- C.FC1C=PCC1: barrier 3.86 ± 0.09 eV; ΔE = 0.82 ± 0.02 eV
- C[C@@H]1P[C@@H]2C[C@H]12.F: barrier 3.89 ± 0.02 eV; ΔE = 1.72 ± 0.02 eV

* * *

**C=C(CCC)C(CC)COC**
- C=CCCC.CC/C=C\OC: barrier 3.33 ± 0.09 eV; ΔE = 0.96 ± 0.02 eV
- CCC[C@@]1(C)[C@@H](C)[C@@H]1COC: barrier 3.47 ± 0.09 eV; ΔE = 0.20 ± 0.02 eV
- CCC[C@@H]1CCOC[C@H]1CC: barrier 4.69 ± 0.03 eV; ΔE = -0.94 ± 0.02 eV
- C=C(CCC)C(CCC)OC: barrier 5.64 ± 0.02 eV; ΔE = -0.13 ± 0.02 eV

* * *

**SC1=CSC(Cl)(Cl)CS1**
- [S-]C1=CSC(Cl)(Cl)C[SH+]1: barrier 2.09 ± 0.03 eV; ΔE = 1.63 ± 0.03 eV
- C=C(Cl)Cl.S=CC(=S)S: barrier 2.12 ± 0.03 eV; ΔE = 1.43 ± 0.03 eV
- S=C1CSC(Cl)(Cl)CS1: barrier 2.19 ± 0.03 eV; ΔE = -0.16 ± 0.03 eV
- SC1=CC(Cl)(SCl)CS1: barrier 2.45 ± 0.03 eV; ΔE = -0.12 ± 0.03 eV
- S=CC(S)SC=C(Cl)Cl: barrier 3.38 ± 0.03 eV; ΔE = 0.91 ± 0.03 eV

* * *

**C[C@@H]1C(=N)[C@@H](Cl)C1(C)C**
- C=C(C)C(C)/C(N)=C\Cl: barrier 2.49 ± 0.03 eV; ΔE = 0.10 ± 0.03 eV
- CC=C(C)C.N=C=CCl: barrier 2.58 ± 0.03 eV; ΔE = 1.63 ± 0.03 eV
- CC(C#N)C(C)(C)CCl: barrier 3.57 ± 0.03 eV; ΔE = -0.84 ± 0.03 eV
- CCC(C)(C)C(Cl)C#N: barrier 3.72 ± 0.03 eV; ΔE = -0.61 ± 0.03 eV

* * *

**NCCN1CON1**
- C=O.N=NCCN: barrier 0.94 ± 0.02 eV; ΔE = -1.27 ± 0.02 eV
- C=[N+](CCN)N[O-]: barrier 1.69 ± 0.02 eV; ΔE = 0.26 ± 0.02 eV

* * *

**CO[C@@](C)(F)[C@H](F)Cl**
- C=C(OC)C(F)Cl.F: barrier 2.40 ± 0.02 eV; ΔE = 0.83 ± 0.02 eV
- CO/C(C)=C(/F)Cl.F: barrier 2.59 ± 0.02 eV; ΔE = 1.09 ± 0.02 eV
- CO[C@H](F)[C@@](C)(F)Cl: barrier 3.03 ± 0.03 eV; ΔE = -0.07 ± 0.02 eV
- C=C(F)C(F)Cl.CO: barrier 3.34 ± 0.02 eV; ΔE = 1.25 ± 0.02 eV
- CC(=O)C(F)Cl.CF: barrier 3.41 ± 0.02 eV; ΔE = 0.55 ± 0.02 eV